Computed activation energies (gas phase, electronic energies; relative to separate molecules)

reaction, barrier (kcal/mol)
C/C=C/C(=C\O)CC>>CC/C=C(\C=O)CC  27.0 ± 0.3
C=C=NCCl>>C=NC(=C)Cl  48.2 ± 0.3
C=C=NCCl>>C#CN=C.Cl  58.5 ± 0.4
C=C=NCCl>>CC#[N+][CH-]Cl  66.2 ± 0.4
C=C=NCCl>>C=C/N=C/Cl  72.2 ± 0.4
C=C=NCCl>>ClCC1=NC1  83.0 ± 2.0
C=C=NCCl>>C#C/N=C/Cl.[H][H]  85.3 ± 0.4
O=C/N=C1/CP1>>C=C1N=COP1  14.1 ± 0.4
O=C/N=C1/CP1>>O/C=N\C1=PC1  22.6 ± 0.4
O=C/N=C1/CP1>>C=C(P)N=C=O  30.5 ± 0.4
CC1(O)CCSC1=O>>C[C@@]12CCS[C@]1(O)O2  54.8 ± 0.6
CC1(O)CCSC1=O>>C=C1CCSC1=O.O  71.0 ± 0.6
CC1(O)CCSC1=O>>CC1=CCSC1=O.O  71.8 ± 0.6
CC1(O)CCSC1=O>>CC1(C(=O)O)CCS1  72.1 ± 0.6
CC1(O)CCSC1=O>>CC(O)(C=O)CC=S  79.4 ± 0.6
CC1(O)CCSC1=O>>CCSC(=O)C(C)=O  94.4 ± 0.6
CC1(O)CCSC1=O>>C[C@@H]1C(=O)SC[C@@H]1O  102.5 ± 0.6
CC1C=C1OCN>>C=N.CC1CC1=O  34.9 ± 0.5
CC1C=C1OCN>>CC(C=C=O)CN  50.6 ± 0.5
C#C/C(O)=C/N/N=C/S>>C#CC(O)C=N.N#CS  32.7 ± 0.6
C#C/C(O)=C/N/N=C/S>>C#C/C(O)=C/NNC=S  33.8 ± 0.7
C#C/C(O)=C/N/N=C/S>>C#CC1=CNNC(S)O1  45.9 ± 0.7
C#C/C(O)=C/N/N=C/S>>C#C/C(O)=C/N.N#CS  58.7 ± 0.6
C=N/C(C)=C/S.C[C@@H]1C2=N[C@]21Cl>>C=N[C@@H](C)[C@H](S)N1C2=C(C)[C@@]21Cl  38.5 ± 0.9
C#CN1[C]C(O)=CC1>>C#CN=C=C(O)C=C  31.0 ± 0.6
C#CN1[C]C(O)=CC1>>C#C[N+]1=C=C([O-])CC1  72.2 ± 0.6